Lowest calculated barriers found (gas phase, electronic energies; relative to separate molecules; machine-learned potential, ±4 kJ/mol)

C1=COCSN=1.NC(N)=C1CC1
  N=C(N)C1(C2C=NSCO2)CC1   Ea = 28 kJ/mol, reaction energy -349 kJ/mol